Partners for O=C1C=C(CO)C(=O)O1: lowest computed barriers found (electronic energies, gas phase; relative to the pair in contact; products in contact; closed-shell steps only; ±0.7 kcal/mol)

| partner | products | barrier (kcal/mol) | reaction energy (kcal/mol) |
|---|---|---|---|
| acetaldehyde enolate | C=COC1(CO)C=C([O-])OC1=O | 2.8 | -2.4 |
| acetylium | CC(=O)OC(=O)/C(=C\C#[O+])CO | 14.5 | 11.0 |
| chloride | Cl.O=C1OC([O-])=C/C1=C\O | 28.3 | 26.2 |
| nitronium | O=C1OC(=O)[C@@H]([N+](=O)[O-])[C@@H]1C=[OH+] | 34.0 | -12.9 |
| bromide | C=C1C(=O)OC([O-])=C1Br.O | 65.1 | 24.7 |